Easiest reactions found, calculated (gas phase, no zero-point energy; products apart; closed-shell steps only)

CCO[C@](C)(CS)C[C@H](C)N

| product | barrier (kJ/mol) | reaction energy (kJ/mol) | kind |
|---|---|---|---|
| C/C(=C\S)CC(C)N.CCO | 263 ± 3 | 59 ± 3 | loss of ethanol |
| C=C.C[C@H](N)C[C@](C)(O)CS | 296 ± 3 | 49 ± 3 | loss of ethylene |
| C=S.CCO[C@@H](C)C[C@H](C)N | 316 ± 3 | 110 ± 3 |  |
| CC=O.C[C@@H](CS)C[C@H](C)N | 364 ± 9 | 17 ± 3 | loss of acetaldehyde |